Lowest calculated barriers found (electronic energies, gas phase; reactants and products apart; closed-shell steps only; machine-learned potential)

# C/N=C1\CN(C)OC1C
  C/N=C(\CNC)C(C)=O   ΔE = -31.3 ± 0.7 kcal/mol   barrier 59.0 ± 2.1 kcal/mol
  C=NC/C(=N\C)C(C)O   ΔE = -22.6 ± 0.7 kcal/mol   barrier 59.3 ± 0.6 kcal/mol
  C[N-]C1=C(C)O[NH+](C)C1   ΔE = 57.2 ± 0.7 kcal/mol   barrier 67.2 ± 0.6 kcal/mol  (hydrogen shift)
  C/N=C/C(=N\C)C(C)O   ΔE = -26.8 ± 0.7 kcal/mol   barrier 73.1 ± 0.7 kcal/mol
  CNC1=C(C)ON(C)C1   ΔE = 6.0 ± 0.6 kcal/mol   barrier 80.2 ± 0.6 kcal/mol  ([1,3] hydrogen shift)
  C/N=C\C(=N/C)C(C)O   ΔE = -23.8 ± 0.6 kcal/mol   barrier 81.5 ± 0.6 kcal/mol


# CC(S)NCCON
  CC([S-])[NH2+]CCON   ΔE = 20.4 ± 0.6 kcal/mol   barrier 31.6 ± 0.6 kcal/mol  ([1,3] hydrogen shift)
  C/C=N/CCON.S   ΔE = 15.9 ± 0.6 kcal/mol   barrier 38.1 ± 0.6 kcal/mol  (loss of hydrogen sulfide)
  C=CNC(C)S.NO   ΔE = 14.4 ± 0.6 kcal/mol   barrier 70.9 ± 0.6 kcal/mol
  CC(S)NCC=O.N   ΔE = -31.5 ± 0.6 kcal/mol   barrier 75.6 ± 0.6 kcal/mol  (loss of ammonia)


# C=C1CCC(=C)N1SC#CF
  C=C1CCC(CC(F)=C=S)=N1   ΔE = -37.5 ± 0.8 kcal/mol   barrier 10.7 ± 0.8 kcal/mol  ([3,3] sigmatropic shift)


# CC/C=C(\C)NNC
  C=N.CCCC(C)=N   ΔE = -10.2 ± 0.6 kcal/mol   barrier 41.5 ± 0.6 kcal/mol
  CCC/C(C)=N/NC   ΔE = -11.9 ± 0.6 kcal/mol   barrier 55.9 ± 0.6 kcal/mol  ([1,3] hydrogen shift)


# C#CC(C)[Si](C)(C)/C=C/O
  CC=C=CC(O)C=[Si](C)C   ΔE = 31.4 ± 0.7 kcal/mol   barrier 44.9 ± 0.7 kcal/mol  ([3,3] sigmatropic shift)
  C#CC(C)[Si](C)(C)CC=O   ΔE = -7.6 ± 0.7 kcal/mol   barrier 60.5 ± 0.7 kcal/mol  ([1,3] hydrogen shift)
  CC1=C=CC(CO)[Si]1(C)C   ΔE = 23.6 ± 0.7 kcal/mol   barrier 70.5 ± 0.7 kcal/mol
  C#C[C@@H]1C[C@H](O)C[Si]1(C)C   ΔE = -10.2 ± 0.7 kcal/mol   barrier 102.8 ± 0.7 kcal/mol


# FC1=CCN=C=C1
  C=C/C(F)=C\C#N   ΔE = -49.8 ± 0.6 kcal/mol   barrier 8.6 ± 0.6 kcal/mol  (ring opening)
  FC1=CC2=NCC12   ΔE = 25.2 ± 0.5 kcal/mol   barrier 43.2 ± 0.5 kcal/mol  (ring closure (ring of 4))
  FC1=C[C]N=CC1   ΔE = 8.0 ± 0.5 kcal/mol   barrier 48.8 ± 0.5 kcal/mol  ([1,6] hydrogen shift)
  Fc1ccncc1   ΔE = -75.8 ± 0.6 kcal/mol   barrier 53.2 ± 0.5 kcal/mol  ([1,3] hydrogen shift)


# C=NC(=N)C(C)=N
  C=N[C]N.CC#N   ΔE = 31.9 ± 0.5 kcal/mol   barrier 41.8 ± 0.5 kcal/mol
  C=NC(=[NH2+])C(=C)[NH-]   ΔE = 31.8 ± 0.6 kcal/mol   barrier 48.5 ± 0.5 kcal/mol  ([1,4] hydrogen shift)
  C=N.CC(=N)C#N   ΔE = 11.7 ± 0.5 kcal/mol   barrier 55.7 ± 0.5 kcal/mol
  C#N.CC(=N)C=N   ΔE = 7.0 ± 0.5 kcal/mol   barrier 91.6 ± 0.5 kcal/mol  (loss of hydrogen cyanide)
  C=NC(=N)/C=N/C   ΔE = 8.6 ± 0.5 kcal/mol   barrier 96.4 ± 2.2 kcal/mol
  C=NC=N.CC#N   ΔE = 8.5 ± 0.5 kcal/mol   barrier 100.8 ± 0.6 kcal/mol


# S=NCOC1CN1
  C=NSCNC=O   ΔE = -59.5 ± 2.1 kcal/mol   barrier 21.9 ± 2.1 kcal/mol
  C=NS.O=C1CN1   ΔE = -6.9 ± 2.1 kcal/mol   barrier 37.7 ± 2.1 kcal/mol
  [S-][NH+]1COC2NC21   ΔE = -10.4 ± 2.1 kcal/mol   barrier 38.1 ± 2.1 kcal/mol
  S/N=C/OC1CN1   ΔE = -25.9 ± 2.1 kcal/mol   barrier 46.0 ± 2.1 kcal/mol  ([1,3] hydrogen shift)


# CC1=NC(=O)N=C(CF)NC1
  CC1=C[NH+]=C(CF)NC([O-])=N1   ΔE = 18.3 ± 0.8 kcal/mol   barrier 51.9 ± 0.8 kcal/mol  (hydrogen shift)
  CC1=CNC(CF)=NC(O)=N1   ΔE = 8.0 ± 0.8 kcal/mol   barrier 66.5 ± 0.8 kcal/mol  ([1,5] hydrogen shift)
  C=C1CNC(CF)=NC(=O)N1   ΔE = 0.1 ± 0.8 kcal/mol   barrier 67.1 ± 0.8 kcal/mol  ([1,3] hydrogen shift)
  CC(=N)C/N=C(\CF)N=C=O   ΔE = 12.6 ± 0.8 kcal/mol   barrier 70.5 ± 0.8 kcal/mol
  CC(=N)CN/C(=C\F)N=C=O   ΔE = 17.2 ± 0.8 kcal/mol   barrier 72.0 ± 0.8 kcal/mol
  CC(=N)C/N=C(/CF)N=C=O   ΔE = 9.4 ± 0.8 kcal/mol   barrier 78.5 ± 0.8 kcal/mol
  CC1=N/C(=N/C(=N)CF)OC1   ΔE = 12.1 ± 0.8 kcal/mol   barrier 83.1 ± 2.2 kcal/mol  ([1,5] shift of a group)
  CC1=NC(=O)N=C=NC1.CF   ΔE = 54.4 ± 0.8 kcal/mol   barrier 104.2 ± 0.8 kcal/mol  (loss of fluoromethane)


# CC(C)(C)/C(N)=C(/O)S
  CC(C)(C)[C@@]1(N)S[C@@H]1O   ΔE = -4.7 ± 0.6 kcal/mol   barrier 35.9 ± 0.6 kcal/mol
  CC(C)(C)C(N)=C=S.O   ΔE = 16.6 ± 0.6 kcal/mol   barrier 43.0 ± 0.6 kcal/mol  (loss of water)
  CC(C)(C)C(N)=C=O.S   ΔE = 17.9 ± 0.6 kcal/mol   barrier 54.6 ± 0.7 kcal/mol  (loss of hydrogen sulfide)
  C.CC(C)=C(N)C(O)=S   ΔE = 2.0 ± 0.6 kcal/mol   barrier 58.9 ± 0.6 kcal/mol  (loss of methane)


# C#CN1NS1
  C#C/N=[NH+]/[S-]   ΔE = -20.9 ± 0.4 kcal/mol   barrier 20.1 ± 2.1 kcal/mol  (ring opening)
  C#CN=S=N   ΔE = -30.9 ± 0.4 kcal/mol   barrier 20.8 ± 0.4 kcal/mol  (ring opening)
  C#C/N=[NH+]\[S-]   ΔE = -25.7 ± 0.3 kcal/mol   barrier 22.2 ± 2.0 kcal/mol  (ring opening)


# CN(C#N)C#N.NC[C@@H]1O[C@H]1N
  CN(C#N)C(=N)N[C@@H]1O[C@H]1CN   ΔE = -27.8 ± 0.8 kcal/mol   barrier 49.3 ± 0.8 kcal/mol  (addition)